Calculated start, saddle point and product (electronic energies, gas phase; ±0.03 eV)

C[C@H]1CC[C@@](C)(Br)N1O → CC1CCC(C)(Br)[NH+]1[O-] ([1,2] hydrogen shift)

Reactant (Å):
C -1.473 0.850 1.712
C -0.295 0.469 0.844
C 0.198 -0.989 1.007
C 0.596 -1.439 -0.414
C 0.534 -0.132 -1.209
C 1.825 0.664 -1.150
Br 0.143 -0.437 -3.100
N -0.565 0.651 -0.603
O -1.776 -0.106 -0.824
H -1.802 1.864 1.489
H -2.307 0.171 1.558
H -1.176 0.807 2.759
H 0.522 1.156 1.057
H 1.030 -1.040 1.707
H -0.601 -1.617 1.396
H -0.128 -2.144 -0.811
H 1.586 -1.885 -0.473
H 2.589 0.157 -1.733
H 1.671 1.663 -1.553
H 2.180 0.743 -0.123
H -2.156 0.342 -1.586

Transition state (Å), 2.09 eV above it:
C -1.553 0.773 1.677
C -0.342 0.449 0.836
C 0.226 -0.976 1.013
C 0.629 -1.449 -0.402
C 0.522 -0.182 -1.249
C 1.768 0.685 -1.200
Br 0.132 -0.545 -3.111
N -0.616 0.508 -0.616
O -1.892 -0.258 -0.892
H -1.916 1.779 1.470
H -2.349 0.064 1.478
H -1.272 0.723 2.729
H 0.435 1.190 1.025
H 1.069 -0.964 1.701
H -0.538 -1.630 1.425
H -0.078 -2.186 -0.770
H 1.634 -1.861 -0.456
H 2.562 0.195 -1.757
H 1.576 1.659 -1.646
H 2.107 0.820 -0.174
H -1.509 0.953 -1.134

Product (Å), at +0.77 eV:
C -1.599 0.699 1.679
C -0.387 0.412 0.832
C 0.243 -0.975 1.019
C 0.660 -1.455 -0.388
C 0.487 -0.225 -1.264
C 1.671 0.725 -1.234
Br 0.089 -0.648 -3.105
N -0.747 0.403 -0.641
O -1.865 -0.307 -0.868
H -1.988 1.699 1.489
H -2.376 -0.026 1.456
H -1.318 0.636 2.730
H 0.359 1.196 0.965
H 1.089 -0.913 1.701
H -0.488 -1.656 1.448
H -0.010 -2.235 -0.735
H 1.686 -1.813 -0.437
H 2.478 0.302 -1.826
H 1.410 1.692 -1.663
H 2.036 0.867 -0.218
H -0.837 1.366 -0.991

Changing bonds at start, saddle and product (Å; atoms numbered as listed): O9–H21 0.96, 1.29, 1.97; N8–H21 1.90, 1.12, 1.03